Lowest calculated barriers found (electronic energies, gas phase; relative to separate molecules; products apart, ions in contact; closed-shell steps only; from a machine-learned potential)

{
  "reactant": "C=C1CCCN(C)O1",
  "reactions_kcal_mol": [
    {
      "product": "C=NCCCC(C)=O",
      "barrier": 30,
      "reaction_energy": -36,
      "error": 1
    },
    {
      "product": "CN1CCCC(=O)C1",
      "barrier": 32,
      "reaction_energy": -45,
      "error": 2,
      "type": "[1,3] shift of a group"
    },
    {
      "product": "C=NCCCC(=C)O",
      "barrier": 52,
      "reaction_energy": -24,
      "error": 1
    }
  ]
}

{
  "reactant": "C/C=C1/C/C1=C/CN",
  "reactions_kcal_mol": [
    {
      "product": "CC1[NH2+]C[CH-]C2=C1C2",
      "barrier": 48,
      "reaction_energy": 45,
      "error": 1,
      "type": "ring closure (ring of 6)"
    }
  ]
}

{
  "reactant": "C=C(C#N)CS.CC1=C(F)CN1",
  "reactions_kcal_mol": [
    {
      "product": "C=C(CS)C(=N)C1(F)CNC1=C",
      "barrier": 38,
      "reaction_energy": -15,
      "error": 1,
      "type": "addition"
    }
  ]
}

{
  "reactant": "CC[C@@]1(F)CC[C@@H](F)O1",
  "reactions_kcal_mol": [
    {
      "product": "C/C=C1/CCC(F)O1.F",
      "barrier": 52,
      "reaction_energy": 21,
      "error": 1,
      "type": "loss of hydrogen fluoride"
    },
    {
      "product": "CCC1=CCC(F)O1.F",
      "barrier": 54,
      "reaction_energy": 21,
      "error": 1,
      "type": "loss of hydrogen fluoride"
    },
    {
      "product": "CCC1(F)CC=CO1.F",
      "barrier": 57,
      "reaction_energy": 21,
      "error": 1,
      "type": "loss of hydrogen fluoride"
    },
    {
      "product": "C/C=C(/F)CCC(O)F",
      "barrier": 74,
      "reaction_energy": 20,
      "error": 1
    },
    {
      "product": "CCC(=O)CCC(F)F",
      "barrier": 84,
      "reaction_energy": 7,
      "error": 1
    },
    {
      "product": "CCC(F)(F)CCC=O",
      "barrier": 85,
      "reaction_energy": 8,
      "error": 1
    },
    {
      "product": "CC/C(F)=C/CC(O)F",
      "barrier": 90,
      "reaction_energy": 18,
      "error": 1
    },
    {
      "product": "CCC(O)(F)C/C=C\\F",
      "barrier": 95,
      "reaction_energy": 18,
      "error": 1
    }
  ]
}

{
  "reactant": "ClC1[CH-][N+]#CO1.O=C1CC=CS1",
  "reactions_kcal_mol": [
    {
      "product": "O=C1C[C@@H](N2[C]O[C@@H](Cl)[C]2)CS1",
      "barrier": 46,
      "reaction_energy": -2,
      "error": 1,
      "type": "addition"
    },
    {
      "product": "O=C1CC[C@@H](N2[C]O[C@@H](Cl)[C]2)S1",
      "barrier": 46,
      "reaction_energy": -2,
      "error": 1,
      "type": "addition"
    }
  ]
}

{
  "reactant": "C=C(O)CCN(C)CC",
  "reactions_kcal_mol": [
    {
      "product": "CCN(C)CCC(C)=O",
      "barrier": 62,
      "reaction_energy": -8,
      "error": 1,
      "type": "[1,3] hydrogen shift"
    },
    {
      "product": "C#CCCN(C)CC.O",
      "barrier": 89,
      "reaction_energy": 35,
      "error": 1,
      "type": "loss of water"
    },
    {
      "product": "CCN(C)C[C@@H]1C[C@@H]1O",
      "barrier": 89,
      "reaction_energy": 18,
      "error": 1
    },
    {
      "product": "C=C=CCN(C)CC.O",
      "barrier": 91,
      "reaction_energy": 34,
      "error": 1,
      "type": "loss of water"
    },
    {
      "product": "C=C=O.CCN(C)CC",
      "barrier": 95,
      "reaction_energy": 21,
      "error": 1,
      "type": "loss of ketene"
    },
    {
      "product": "CCN1CCC(C)(O)C1",
      "barrier": 99,
      "reaction_energy": -12,
      "error": 1
    }
  ]
}

{
  "reactant": "CC[Si@@](C)(N)C1=C[C@H]1C",
  "reactions_kcal_mol": [
    {
      "product": "CC=C=C[Si](C)(N)CC",
      "barrier": 50,
      "reaction_energy": -18,
      "error": 2
    }
  ]
}

{
  "reactant": "C=CO/N=C\\S.O=C1N=CC=N1",
  "reactions_kcal_mol": [
    {
      "product": "C=CO/N=C\\[S-].O=C1N=CC=[NH+]1",
      "barrier": 27,
      "reaction_energy": 10,
      "error": 2,
      "type": "hydrogen transfer between molecules"
    }
  ]
}

{
  "reactant": "O[C@@H]1[C@@H]2CC[C@]12F",
  "reactions_kcal_mol": [
    {
      "product": "OC1=CCCC1F",
      "barrier": 55,
      "reaction_energy": -36,
      "error": 2
    },
    {
      "product": "O=CC1(F)CCC1",
      "barrier": 69,
      "reaction_energy": -22,
      "error": 1
    }
  ]
}

{
  "reactant": "S=C1ON2C=CC1C2",
  "reactions_kcal_mol": [
    {
      "product": "C1=CCN=C1.O=C=S",
      "barrier": 3,
      "reaction_energy": -57,
      "error": 1,
      "type": "retro-[4+2] cycloaddition"
    }
  ]
}

{
  "reactant": "C/C=C(/C)CC.C=CC(S)=C=N",
  "reactions_kcal_mol": [
    {
      "product": "C=CC(=S)C(=N)[C@@H](C)[C@@H](C)CC",
      "barrier": 26,
      "reaction_energy": -32,
      "error": 1,
      "type": "addition"
    },
    {
      "product": "C/C=C(\\C)C(C)CCC(S)=C=N",
      "barrier": 36,
      "reaction_energy": -21,
      "error": 1,
      "type": "addition"
    },
    {
      "product": "C=C(CC)[C@@H](C)[C@@H](C)C(S)=C=N",
      "barrier": 38,
      "reaction_energy": -21,
      "error": 1,
      "type": "addition"
    },
    {
      "product": "C=CC(=C=N)S[C@@H](C)[C@@H](C)CC",
      "barrier": 49,
      "reaction_energy": -23,
      "error": 1,
      "type": "addition"
    },
    {
      "product": "C/C=C(/C)CCC(=N)/C(S)=C\\C",
      "barrier": 60,
      "reaction_energy": -33,
      "error": 1,
      "type": "addition"
    }
  ]
}

{
  "reactant": "C=C1CSCNO1",
  "reactions_kcal_mol": [
    {
      "product": "CC(=O)CSC=N",
      "barrier": 31,
      "reaction_energy": -46,
      "error": 1
    },
    {
      "product": "C=NOC(=C)CS",
      "barrier": 55,
      "reaction_energy": 6,
      "error": 1
    },
    {
      "product": "CC12CSCN1O2",
      "barrier": 72,
      "reaction_energy": -7,
      "error": 1
    }
  ]
}